COC(=O)OCOC(C)=O with 5 partners: lowest computed barriers found (electronic energies, gas phase; relative to the pair in contact; products in contact; closed-shell steps only; from a machine-learned potential, ±0.8 kcal/mol)

| partner | products | barrier (kcal/mol) | reaction energy (kcal/mol) |
|---|---|---|---|
| cyanomethanide | COC(=O)OCOC(C)([O-])CC#N | 2.2 | -19.9 |
| methanethiolate | CC(=O)OCOC(=O)[O-].CSC | 9.5 | -33.2 |
| chloride | CC(=O)[O-].COC(=O)OCCl | 27.6 | +12.4 |
| methoxymethyl cation | C=[O+]COC(C)OCOC(=O)OC | 36.7 | +20.7 |
| acetylium | COC(=O)OC/[O+]=C(/C)CC(=O)O | 125.5 | +4.1 |